Computed barriers and reaction energies (gas phase, no zero-point energy; products apart)

CO/C(C(CN)=[CH2:1])=C(\C)[CH2:2]C → COC(/C(C)=[CH:2]\C)=C(\CN)[CH3:1] ([1,5] hydrogen shift): broken C2–H3; formed C1–H3; Ea = 168 ± 3 kJ/mol; ΔE -9 ± 3 kJ/mol

CO/C(C(CN)=[CH2:1])=C(\C)[CH2:2]C → COC1=C(CN)[CH2:1][C:2](C)=C1C.[H:3][H:4] (loss of hydrogen): broken C2–H3, C2–H4; formed C1–C2, H3–H4; Ea = 426 ± 9 kJ/mol; ΔE 55 ± 3 kJ/mol